Calculated reactions (gas phase, electronic energies; relative to the pair in contact; closed-shell steps only)

reactant: C[O-].N#CCc1ccc(N)cc1
product: CO.N#CCc1[c-]cc(N)cc1
barrier: 10.5 ± 0.8 kcal/mol

reactant: C[O-].N#CCc1ccc(N)cc1
product: COCc1ccc(N)cc1.[C-]#N
barrier: 37.3 ± 0.8 kcal/mol

reactant: CC#[O+].N#CCCl
product: CC(=[OH+])N=C=CCl
barrier: 45.1 ± 0.5 kcal/mol

reactant: CC#[O+].N#CCCl
product: C=C=N/[O+]=C(/C)Cl
barrier: 67.8 ± 0.5 kcal/mol

reactant: CC#[O+].N#CCCl
product: C=C=[OH+].N#CCCl
barrier: 68.2 ± 0.5 kcal/mol

reactant: CC#[O+].N#CCCl
product: CC(=O)[NH+]=C=CCl
barrier: 94.0 ± 0.5 kcal/mol

reactant: CC(=O)CC#N.CC(=O)[O-]
product: C/C([O-])=C\C#N.CC(=O)O
barrier: 6.1 ± 0.7 kcal/mol

reactant: CC(=O)CC#N.CC(=O)[O-]
product: C=C([O-])CC#N.CC(=O)O
barrier: 18.3 ± 0.7 kcal/mol

reactant: CC(=O)CC#N.CC(=O)[O-]
product: C=C([O-])OC(C)(O)CC#N
barrier: 32.5 ± 0.7 kcal/mol

reactant: CC(=O)CC#N.CC(=O)[O-]
product: C=C([O-])OC(=N)CC(C)=O
barrier: 49.3 ± 0.7 kcal/mol

reactant: CC(=O)CC#N.CC(=O)[O-]
product: CC(=O)OC(C)(O)[CH-]C#N
barrier: 51.3 ± 0.7 kcal/mol

reactant: CC#N.[Cl-]
product: CCl.[C-]#N
barrier: 48.3 ± 0.3 kcal/mol

reactant: CC(=O)NCC#N.[Br-]
product: CC(=O)NCBr.[C-]#N
barrier: 58.2 ± 0.6 kcal/mol

reactant: CC(=O)NCC#N.[Br-]
product: C.N#CCN=C=O.[Br-]
barrier: 79.1 ± 0.6 kcal/mol

reactant: CC(=O)NCC#N.[Br-]
product: CC(=N)[O-].N#CCBr
barrier: 89.8 ± 0.6 kcal/mol

reactant: C=C[O-].N#CCCF
product: C=CO.N#C[CH-]CF
barrier: 7.8 ± 0.6 kcal/mol

reactant: C=C[O-].N#CCCF
product: CC=O.N#C[CH-]CF
barrier: 18.6 ± 0.6 kcal/mol

reactant: C=C[O-].N#CCCF
product: C=COCCC#N.[F-]
barrier: 24.0 ± 0.6 kcal/mol

reactant: C=C[O-].N#CCCF
product: C=COCCF.[C-]#N
barrier: 46.4 ± 0.6 kcal/mol

reactant: C=C[O-].N#CCCF
product: N#CCCCC=O.[F-]
barrier: 57.8 ± 0.6 kcal/mol

reactant: C=C[O-].N#CCCF
product: C=C.C=COC#N.[F-]
barrier: 70.9 ± 0.6 kcal/mol

reactant: C=C[O-].N#CCCl
product: C=CO.N#C[CH-]Cl
barrier: 4.6 ± 0.5 kcal/mol

reactant: C=C[O-].N#CCCl
product: C=COCC#N.[Cl-]
barrier: 10.6 ± 0.5 kcal/mol

reactant: C=C[O-].N#CCCl
product: C=COCCl.[C-]#N
barrier: 46.8 ± 0.5 kcal/mol

reactant: CC(=O)[O-].N#CCc1ccco1
product: CC(=O)O.N#C[CH-]c1ccco1
barrier: 5.3 ± 0.8 kcal/mol

reactant: CC(=O)[O-].N#CCc1ccco1
product: CC(=O)O/C=C\C=C(/[O-])CC#N
barrier: 53.6 ± 0.9 kcal/mol